Calculated reactions (electronic energies, gas phase; closed-shell steps only)

# O=C[N+](=O)[O-]

| product | barrier (kcal/mol) | kind |
|---|---|---|
| O=CON=O | 28.3 ± 0.3 | [1,2] shift of a group |

# N#CC=O

| product | barrier (kcal/mol) | kind |
|---|---|---|
| [C-]#[N+]C=O | 45.0 ± 0.3 | [1,2] shift of a group |
| C#N.[C-]#[O+] | 67.5 ± 0.3 | loss of carbon monoxide |

# CC(=O)NC=O

| product | barrier (kcal/mol) | kind |
|---|---|---|
| CC(=N)OC=O | 41.2 ± 0.4 | [1,3] shift of a group |
| CC(=O)OC=N | 41.5 ± 0.4 | [1,3] shift of a group |
| C/C(O)=N\C=O | 44.3 ± 0.4 | [1,3] hydrogen shift |
| CC(=O)/N=C/O | 46.8 ± 0.4 | [1,3] hydrogen shift |
| C=C=O.N=CO | 48.8 ± 0.4 | loss of ketene |
| C=C(O)NC=O | 75.1 ± 0.5 | [1,3] hydrogen shift |
| C.O=C=NC=O | 90.4 ± 0.4 | loss of methane |

# O=Cc1ccc(F)cc1

| product | barrier (kcal/mol) | kind |
|---|---|---|
| O=C=C1C=CC(F)=CC1 | 91.0 ± 0.6 | [1,3] hydrogen shift |
| Fc1ccccc1.[C-]#[O+] | 91.2 ± 0.7 | loss of carbon monoxide |
| O=CC1=CCC(F)=C=C1 | 110.9 ± 0.7 |  |
| FC1=CC=C=CC1.[C-]#[O+] | 120.7 ± 0.8 | loss of carbon monoxide |

# O=CC(F)F

| product | barrier (kcal/mol) | kind |
|---|---|---|
| F[C@@H]1O[C@H]1F | 71.3 ± 0.3 |  |
| FC1(F)CO1 | 76.7 ± 0.3 |  |
| OC=C(F)F | 81.5 ± 0.3 | [1,3] hydrogen shift |
| F.O=C=CF | 89.3 ± 0.5 | loss of hydrogen fluoride |

# NC(=O)C=O

| product | barrier (kcal/mol) | kind |
|---|---|---|
| N=C(O)C=O | 50.6 ± 0.3 | [1,3] hydrogen shift |
| N=C1OC1O | 51.4 ± 0.3 |  |
| O=C1NC1O | 57.0 ± 0.4 |  |
| N[C]O.[C-]#[O+] | 60.6 ± 0.3 | loss of carbon monoxide |
| NC=O.[C-]#[O+] | 68.0 ± 0.4 | loss of carbon monoxide |
| C=O.N=C=O | 90.8 ± 0.4 | loss of formaldehyde |

# O=CCl

| product | barrier (kcal/mol) | kind |
|---|---|---|
| Cl.[C-]#[O+] | 39.3 ± 0.2 | loss of hydrogen chloride |

# O=CBr

| product | barrier (kcal/mol) | kind |
|---|---|---|
| Br.[C-]#[O+] | 35.3 ± 0.3 | loss of hydrogen bromide |

# NC=O

| product | barrier (kcal/mol) | kind |
|---|---|---|
| N=CO | 46.7 ± 0.2 | [1,3] hydrogen shift |
| N=C=O.[H][H] | 85.1 ± 0.4 | loss of hydrogen |
| N.[C-]#[O+] | 85.6 ± 0.2 | loss of ammonia |
| C1NO1 | 107.9 ± 2.0 |  |

# CC(C)C=O

| product | barrier (kcal/mol) | kind |
|---|---|---|
| CC(C)=CO | 74.2 ± 0.2 | [1,3] hydrogen shift |
| CCC(C)=O | 77.6 ± 2.0 |  |
| C=CC.[C-]#[O+].[H][H] | 78.8 ± 0.2 |  |
| CC(C)=C=O.[H][H] | 78.9 ± 0.2 | loss of hydrogen |
| C=CC.C=O | 80.9 ± 0.2 | loss of formaldehyde |
| C[C@@H]1C[C@H]1O | 84.8 ± 0.2 |  |
| C.CC=C=O | 90.3 ± 2.0 | loss of methane |
| C/C=C/OC | 94.5 ± 2.0 | [1,3] shift of a group |

# CC(C)(C)C=O

| product | barrier (kcal/mol) | kind |
|---|---|---|
| CC(=O)C(C)C | 73.2 ± 0.2 |  |
| C=C(C)C.[C-]#[O+].[H][H] | 78.8 ± 0.3 |  |
| C=C(C)C.C=O | 80.4 ± 0.3 | loss of formaldehyde |
| CC1(C)CC1O | 84.0 ± 0.2 |  |
| C.CC(C)=C=O | 86.4 ± 0.2 | loss of methane |

# O=CC(F)(F)F

| product | barrier (kcal/mol) | kind |
|---|---|---|
| FC1OC1(F)F | 72.9 ± 0.4 |  |
| FC(F)F.[C-]#[O+] | 80.5 ± 0.4 | loss of carbon monoxide |